Ring opening, calculated reaction energy and barrier (electronic energies, gas phase; machine-learned potential)

reaction energy, barrier in kcal/mol
CN(C)C(=O)SC1(C)C=C1N → C/C(=C\[C]N)SC(=O)N(C)C: 5.4 ± 0.8, 31.9 ± 0.8
CC1(CO)OP1 → C/C(CO)=[O+]/[PH-]: 30.2 ± 0.4, 39.1 ± 2.0
N/C=C1\CC2=C1CC(F)=C2Cl → C=C1C(=C=CN)CC(F)=C1Cl: -12.0 ± 0.8, 36.4 ± 0.8
C1=C2SOCC2C1 → C=CC1=CCOS1: -18.1 ± 0.5, 29.4 ± 0.5
N#C[N+]1=C=CN=C1[O-] → N#CN=C=CN=C=O: -25.6 ± 0.6, 13.3 ± 0.6
NNC1CNS1 → N/[NH+]=C/CN[S-]: 29.2 ± 2.0, 31.9 ± 2.0